Isomers by computed energy, kJ/mol (electronic energies, gas phase; best shapes found)

| isomer | energy |
|---|---|
| C/[O+]=C(\C)CC(=O)O | 0 |
| C=C(CC(O)=[OH+])OC | 27 ± 1 |
| C=C(O)/[O+]=C(\C)OC | 73 ± 1 |
| COC(C)(O)CC#[O+] | 81 ± 1 |
| CO[C@H](C)[C@H]1OC1=[OH+] | 220 ± 1 |
| CO[C]CC(=[OH+])OC | 268 ± 1 |

| isomer | energy |
|---|---|
| C/C=C(/C)CNC(=O)CC | 0 |
| C=C(C)C(C)OC(=N)CC | 61 ± 3 |
| C=C(C)C(C)O/C(N)=C\C | 116 ± 3 |

| isomer | energy |
|---|---|
| CC(=O)C(N)=C(O)O | 0 |
| C=C(O)C(N)=C(O)O | 91 ± 2 |
| CC1(O)C(=N)C1(O)O | 231 ± 2 |

| isomer | energy |
|---|---|
| Cc1[nH]cc(Cl)c1CS | 0 |
| CC1=NCC(Cl)=C1CS | 38 ± 3 |
| CC1N=CC(Cl)=C1CS | 54 ± 3 |
| C=C1NCC(Cl)=C1CS | 75 ± 3 |
| C[C@H]1NC=C(Cl)[C@@]12CS2 | 89 ± 3 |
| CC12NCC(Cl)=C1CS2 | 130 ± 3 |

| isomer | energy |
|---|---|
| CC1(C)C=COP1F | 0 |
| CC(C)(F)P12=CC1O2 | 208 ± 2 |
| CC(C)(F)/P=C\C=O | 223 ± 2 |

| isomer | energy |
|---|---|
| C[Si](C)(C)C(O)COc1ccccc1 | 0 |
| C[Si](C)(C)[C@H]1CO[C@H]2C=CC=C[C@@H]2O1 | 119 ± 4 |
| C[Si](C)(C)C(O)COC1=CC=C=CC1 | 319 ± 4 |